Partners for O=CCB(O)O: lowest calculated barriers found (gas phase, electronic energies; relative to separate molecules; closed-shell steps only; from a machine-learned potential, ±0.6 kcal/mol)

| partner | products | barrier (kcal/mol) | reaction energy (kcal/mol) |
|---|---|---|---|
| formonitrile oxide | O=CC[B-]1(O)ON=C[OH+]1 | 20 | -14 |
| phosphaethene | CPO/C=C/B(O)O | 30 | -26 |
| ethanol | CCOC(O)CB(O)O | 31 | -11 |
| 1,3-butadiene | OB(O)CC1CC=CCO1 | 31 | -24 |
| nitrone | CN(O)CC(=O)CB(O)O | 41 | -24 |
| hydrogen cyanide | N=CO/C=C\B(O)O | 42 | 0 |
| trimethylamine | COC(CB(O)O)N(C)C | 67 | -6 |